Addition: 25 computed examples (gas phase, no zero-point energy; relative to separate molecules; closed-shell steps only; from a machine-learned potential)

barrier, reaction energy in kJ/mol
CNC(O)[SiH3].NC1=N[C]CC1>>CN[C@@H]([SiH3])O[C@H]1CCC(N)=N1  5 ± 3  -307 ± 3
C=CN.CCC=C=S>>C=C[NH2+]/C([S-])=C/CC  24 ± 2  +3 ± 2
C=C1NCS1.O=CC1NCS1>>O[C@@H](CC1=NCS1)[C@H]1NCS1  31 ± 3  -116 ± 3
C/C(N)=C(/O)S.CCC1=COC1>>CC[C@@H]1CO[C@H]1[C@@](C)(N)C(O)=S  43 ± 4  -179 ± 4
C=CC([SiH3])=S.CC1=C2PN2N=C1F>>C=C[C@@]([SiH3])(S)[C@]12PN1N=C(F)C2=C  47 ± 4  -131 ± 4
C=C1CC1=N.S=CN1OP1>>N=C1CC1CP1ON1C=S  52 ± 3  -181 ± 3
C/C(S)=C(/O)S.C=CBC(P)S>>C[C@@](S)(CCB[C@@H](P)S)C(O)=S  54 ± 4  -155 ± 4
C1=C2NSOC12.NC=C=C(N)F>>NC#C[C@@](N)(F)[C@H]1[C@@H]2NSO[C@@H]21  58 ± 4  -263 ± 4
C1=C(N2OO2)C1.CCC12CN1P2>>CCC12CN1P2C1(N2OO2)CC1  67 ± 4  -257 ± 4
BrC1CNNC1.CC(=O)C(=O)Cl>>CC(=O)[C@@](O)(Cl)N1C[C@@H](Br)CN1  94 ± 4  -77 ± 4
C#Cn1cccn1.C/C(Cl)=C(\N)O>>C#CN1C=C[C@@H]([C@](C)(Cl)C(N)=O)N1  95 ± 4  -43 ± 4
C=CN.CCC=C=S>>CCC#CSC(C)N  100 ± 2  -56 ± 2
C=CC(O)(Cl)Cl.CC#CCC>>CC=C=C(C)CCC(O)(Cl)Cl  123 ± 3  -116 ± 3
C=C(C)SOS.NC(Br)/N=C/F>>C=C(C)SOS[C@@H](F)N[C@@H](N)Br  135 ± 4  -90 ± 4
N/N=C1C=C\1Br.NC1NC1=S>>N/N=C1\C[C@@]1(Br)N1C(=S)[C@H]1N  137 ± 3  -164 ± 3
C=C/N=C(/F)Cl.OCC1=CC1S>>C/C=N/[C@@](F)(Cl)S[C@@H]1C=C1CO  143 ± 4  -106 ± 4
NC1=C(CCl)NO1.SC1CC=CO1>>N[C@@]1([C@@H]2C=C[C@@H](S)O2)ON[C@H]1CCl  157 ± 4  -123 ± 4
FC1C=CS1.O=C(Cl)CF>>O[C@@](Cl)(CF)[C@@H]1C=C(F)S1  179 ± 3  -64 ± 3
C#CC1NN1C.O=C(F)/N=C/F>>CN1NC1=C=CC(O)(F)/N=C/F  179 ± 4  +1 ± 4
CCNC=N.OC1CNO1>>CCN[C@@H](N)N1C[C@H](O)O1  180 ± 3  -57 ± 3
C/C=N\N.N/C=C(/O)CN>>C=CN(N)C(O)(CN)CN  183 ± 3  -69 ± 3
C=C(OC)SS.NON1OS1>>COC(C)(NON1OS1)SS  208 ± 3  -95 ± 3
C/C(F)=C(/F)Br.C=C(Cl)C(O)F>>C=C(Cl)[C@@H](F)O[C@@](C)(F)[C@H](F)Br  234 ± 4  -107 ± 4
O=C(O)CCF.O=CCSCF>>O=C(O)[C@@H](CF)[C@@H](O)CSCF  342 ± 4  -61 ± 4
C=C/C(=C/N[O-])[S+]=O.CNC(=O)S>>CN(CC/C(=C/N[O-])[S+]=O)C(=O)S  349 ± 4  -73 ± 5